Calculated reactions, lowest barriers found (gas phase, no zero-point energy; relative to separate molecules; machine-learned potential, ±3 kJ/mol)

{
  "reactant": "COCCON.CS/N=C\\O",
  "reactions_kj_mol": [
    {
      "product": "COCCONC(O)NSC",
      "reaction_energy": -48,
      "barrier": 159,
      "type": "addition"
    }
  ]
}